Substituent effects on [R]CC[N+](C)(C)[O-], computed (electronic energies, gas phase; products apart; closed-shell steps only; lowest routes found; from a machine-learned potential)

R = 4-pyridyl: C[N+](C)([O-])CCc1ccncc1 → CN(C)C.O=Cc1ccncc1

| R | barrier (kcal/mol) | reaction energy (kcal/mol) |
|---|---|---|
| phenyl | 83.8 ± 0.9 | -30.1 ± 0.8 |
| 4-pyridyl | 84.4 ± 0.9 | -27.6 ± 0.8 |
| trimethylsilyl | 87.7 ± 0.8 | -16.2 ± 0.7 |
| methoxymethyl | 89.0 ± 0.8 | -25.0 ± 0.6 |
| propargyl | 89.2 ± 0.7 | -25.7 ± 0.6 |
| carboxymethyl | 89.3 ± 0.8 | -24.3 ± 0.7 |
| H | 89.3 ± 0.7 | -19.9 ± 0.4 |